Isomers, calculated energies in kJ/mol (gas phase, no zero-point energy; best shapes found; machine-learned potential, ±3 kJ/mol)

| isomer | energy |
|---|---|
| C[C@]1(CCO)O[C@@]1(C)C(F)=S | 0 |
| COC(F)(CCO)C(C)=C=S | 3 |
| CC(=C=S)C(C)(CCO)OF | 308 |

| isomer | energy |
|---|---|
| N=C(N)C1=NNCC(=O)O1 | 0 |
| N=C(N)C(=O)NNC=C=O | 86 |
| N=C(N)C1=NN2CC2(O)O1 | 135 |
| N=C(N)C(=O)/N=N\CC=O | 153 |
| NC1=NC2(O)CNN=C1O2 | 193 |

| isomer | energy |
|---|---|
| C[C@H]1CCO[C@@]1(Cl)OC=O | 0 |
| C[C@H]1C[C@@H](C=O)O[C@]1(O)Cl | 14 |
| C[C@H]1C[C@@H]2O[C@@]1(Cl)O[C@@H]2O | 26 |

| isomer | energy |
|---|---|
| C=C/C(C)=C1\SC1=O | 0 |
| C=C=C(C)C(=S)C=O | 43 |
| C=C=C(C)C(S)=C=O | 57 |

| isomer | energy |
|---|---|
| C/C(Cl)=C\C#C/C=C\C=N | 0 |
| CC(Cl)=C=C=C=C/C=C\N | 75 |
| CC(Cl)=C=C=C=C/C=C/N | 83 |
| CC(Cl)=C=C=C1C=CC1N | 107 |
| CC(Cl)=C=CC1=C(N)C=C1 | 174 |
| CC(N)(Cl)C#CC1=CC=C1 | 225 |

| isomer | energy |
|---|---|
| CN(C)NCC(=O)O | 0 |
| CN1CC(O)(O)CN1 | 31 |
| CN(C)NC=C(O)O | 89 |
| CN(C)N1CC1(O)O | 132 |